Lowest calculated barriers found (gas phase, electronic energies; reactants and products apart; machine-learned potential)

Reactant: C#CC1(C)NS1.CN1CC(=S)O1
Product: C#C[C@]1(C)SN1[C@@]1(S)CN(C)O1
Barrier: 107 ± 4 kJ/mol
Reaction energy: -25 ± 4 kJ/mol

---

Reactant: CP(C)CC=N.P
Product: CP(C)CC(N)P
Barrier: 154 ± 2 kJ/mol
Reaction energy: -68 ± 2 kJ/mol

Reactant: CP(C)CC=N.P
Product: CP(C)CCNP
Barrier: 238 ± 2 kJ/mol
Reaction energy: -87 ± 2 kJ/mol

---

Reactant: C=CC(F)(Cl)C(=O)F
Product: O=C(F)/C(F)=C\CCl
Barrier: 216 ± 9 kJ/mol
Reaction energy: -12 ± 2 kJ/mol

Reactant: C=CC(F)(Cl)C(=O)F
Product: C=CC1(Cl)OC1(F)F
Barrier: 231 ± 2 kJ/mol
Reaction energy: 98 ± 2 kJ/mol

Reactant: C=CC(F)(Cl)C(=O)F
Product: FC1=CCOC1(F)Cl
Barrier: 276 ± 2 kJ/mol
Reaction energy: 31 ± 2 kJ/mol

Reactant: C=CC(F)(Cl)C(=O)F
Product: C=C=C(Cl)C(=O)F.F
Barrier: 333 ± 2 kJ/mol
Reaction energy: 86 ± 2 kJ/mol